Reactions found by calculation (gas phase, electronic energies; relative to the pair in contact; products in contact; machine-learned potential, ±2 kJ/mol)

C=[NH2+:3].O=[C:2]=[N:1]CCCl → C=[NH+:3][C:2](=O)[NH:1]CCCl (addition): broken N3–H4; formed N1–H4, C2–N3; activation energy 96 kJ/mol   energy change -18 kJ/mol

C=[NH2+:3].ClCCN=[C:1]=[O:2] → C=[NH+:3]/[C:1](=N\CCCl)[OH:2] (addition): broken N3–H4; formed C1–N3, O2–H4; activation energy 163 kJ/mol   energy change 42 kJ/mol

O=[C:2]=[N:1]CCCl.[NH2+]=[CH2:3] → [NH2+]=[CH:3][C:2](=O)[NH:1]CCCl (addition): broken C3–H4; formed N1–H4, C2–C3; activation energy 207 kJ/mol   energy change -40 kJ/mol

O=[C:2]=N[CH2:1]CCl.[CH2:3]=[NH2+:4] → O=[C:2](/N=[CH:1]/CCl)[CH2:3][NH3+:4] (addition): broken C1–H5; formed C2–C3, H5–N4; activation energy 242 kJ/mol   energy change -7 kJ/mol

O=C=NC[CH2:1]Cl.[CH2:2]=[NH2+:3] → O=C=NC[CH:1](Cl)[CH2:2][NH3+:3] (addition): broken C1–H4; formed C1–C2, H4–N3; activation energy 319 kJ/mol   energy change -58 kJ/mol

* * *

C[N:1]=C=O.[NH2+]=[CH2:2] → C[N:1](C#[O+])[CH2:2]N (addition): formed N1–C2; activation energy 14 kJ/mol   energy change 5 kJ/mol

C=[NH2+:3].CN=[C:1]=[O:2] → C=[NH+:3]/[C:1](=N\C)[OH:2] (addition): broken N3–H4; formed C1–N3, O2–H4; activation energy 132 kJ/mol   energy change 35 kJ/mol

O=[C:2]=N[CH3:1].[CH2:3]=[NH2+:4] → O=[C:2](N=[CH2:1])[NH2+:4][CH3:3] (addition): broken C1–H5; formed C2–N4, H5–C3; activation energy 139 kJ/mol   energy change 9 kJ/mol

C[N:1]=[C:2]=O.[NH2+]=[CH2:3] → C[NH:1][C:2](=O)[CH:3]=[NH2+] (addition): broken C3–H4; formed N1–H4, C2–C3; activation energy 178 kJ/mol   energy change -65 kJ/mol

* * *

O=[C:2]=[N:1]CC(F)(F)F.[CH2:3]=[NH2+:4] → O=[C:2]1[N:1](CC(F)(F)F)[CH2:3][NH2+:4]1 ([2+2] cycloaddition): formed N1–C3, C2–N4; activation energy 59 kJ/mol   energy change 26 kJ/mol

C=[NH2+:3].O=[C:2]=[N:1]CC(F)(F)F → C=[NH+:3][C:2](=O)[NH:1]CC(F)(F)F (addition): broken N3–H4; formed N1–H4, C2–N3; activation energy 109 kJ/mol   energy change -5 kJ/mol

C=[NH2+:3].FC(F)(F)CN=[C:1]=[O:2] → C=[NH+:3]/[C:1](=N\CC(F)(F)F)[OH:2] (addition): broken N3–H4; formed C1–N3, O2–H4; activation energy 175 kJ/mol   energy change 63 kJ/mol

O=[C:2]=N[CH2:1]C(F)(F)F.[CH2:3]=[NH2+:4] → O=[C:2](/N=[CH:1]/C(F)(F)F)[NH2+:4][CH3:3] (addition): broken C1–H5; formed C2–N4, H5–C3; activation energy 201 kJ/mol   energy change 66 kJ/mol

* * *

CC(C)(C)C[N:1]=C=O.[NH2+]=[CH2:2] → CC(C)(C)C[N:1](C#[O+])[CH2:2]N (addition): formed N1–C2; activation energy 7 kJ/mol   energy change -1 kJ/mol

* * *

C[CH2:3][CH2:1][N:2]=C=O.C[O-:4] → C[CH:3]=[CH2:1].C[OH:4].[O-]C#[N:2] (loss of methanol): broken C1–N2, C3–H5; formed H5–O4; activation energy 54 kJ/mol   energy change -121 kJ/mol

CC[CH2:1][N:2]=C=O.C[O-:3] → CC[CH2:1][O:3]C.[O-]C#[N:2] (substitution at carbon): broken C1–N2; formed C1–O3; activation energy 68 kJ/mol   energy change -124 kJ/mol

* * *

C=[O+:2][CH3:3].FCCN=C=[O:1] → C=[O:2].FCCN=C=[O+:1][CH3:3] (substitution at carbon): broken O2–C3; formed O1–C3; activation energy 218 kJ/mol   energy change 54 kJ/mol